Loss of methanethiol, calculated barrier (electronic energies, gas phase; closed-shell steps only)

(barrier; eV)
- C=CC(C)(N)SC → C=CC(C)=N.CS: 1.94 ± 0.02
- C=C(C)[C@H](SC)[C@H](C)CCl → C=C(C)/C=C(\C)CCl.CS: 2.87 ± 0.09
- C=C(C[C@H](N)SC)[C@H](Cl)CO → C=C(/C=C/N)C(Cl)CO.CS: 2.37 ± 0.03
- CSC1CNC=N1 → C1=NC=NC1.CS: 2.04 ± 0.02
- COC(CS)/N=C\N → CO/C=N/C=N.CS: 2.57 ± 0.02
- CSC1N=C(O)ON1 → CS.O=c1nc[nH]o1: 2.47 ± 0.03
- CSC/C(=C\S)N=O → C=C(C=S)N=O.CS: 1.31 ± 0.02
- CS[C@](C)(F)[C@@H](C)[SiH3] → C=C(F)C(C)[SiH3].CS: 3.03 ± 0.03
- C=C(C[C@H](N)SC)[C@H](Cl)CO → C=C(CC=N)C(Cl)CO.CS: 2.20 ± 0.03
- CS[C@](N)(Br)[C@@H](N)CCN → CS.N=C(Br)C(N)CCN: 2.23 ± 0.03